Loss of formaldehyde, calculated (electronic energies, gas phase; products apart, ions in contact; closed-shell steps only; ±0.5 kcal/mol)

reaction energy, barrier in kcal/mol
C#CCC(CO)OC → C#CCCOC.C=O: 22, 107
NC(=O)C(C#CBr)CO → C=O.NC(=O)C=C=CBr: 16, 46
C=C=C(F)COC → C=CC(=C)F.C=O: -11, 46
COC/[O+]=C(C)/C=C/O → C/[O+]=C(C)/C=C/O.C=O: 6, 69
CC1=CC(C)(C=O)CN1 → C=O.CC1=CC(C)=NC1: 18, 63
CCP(C)OCOC → C=O.CCP(C)OC: 17, 81